Substituent effects on [R]C(CO)CCOC (loss of formaldehyde), computed (electronic energies, gas phase; products apart; closed-shell steps only; lowest routes found; from a machine-learned potential, ±0.4 kcal/mol)

R = hydroxymethyl: COCCC(CO)CO → C=O.COCCCCO

| R | barrier relative to R = H (kcal/mol) | reaction energy (kcal/mol) |
|---|---|---|
| aminomethyl | -11.0 | +18.6 |
| vinyl | -3.8 | +19.9 |
| isopropenyl | -2.3 | +19.9 |
| hydroxymethyl | -1.6 | +18.6 |
| H | 0.0 | +20.5 |
| dimethylamino | +0.3 | +20.2 |
| carboxy | +0.5 | +19.7 |
(R = H: 95.0 kcal/mol)